Easiest reactions found, calculated (gas phase, no zero-point energy; products apart; ±2 kJ/mol)

Reactant: N=C=C/C(Cl)=C/Br
Product: N#C/C=C(/Cl)CBr
Reaction energy: -111 kJ/mol
Barrier: 166 kJ/mol

Reactant: N=C=C/C(Cl)=C/Br
Product: N=C(Cl)C=C=CBr
Reaction energy: 1 kJ/mol
Barrier: 193 kJ/mol

Reactant: N=C=C/C(Cl)=C/Br
Product: Cl.N#CC=C=CBr
Reaction energy: 32 kJ/mol
Barrier: 210 kJ/mol

Reactant: N=C=C/C(Cl)=C/Br
Product: Cl/C(=C\Br)C1C=N1
Reaction energy: 75 kJ/mol
Barrier: 260 kJ/mol

Reactant: N=C=C/C(Cl)=C/Br
Product: Cl.N=C=C=C=CBr
Reaction energy: 152 kJ/mol
Barrier: 267 kJ/mol